Computed reactions and barriers (electronic energies, gas phase; relative to separate molecules; products in contact; from a machine-learned potential, ±0.7 kcal/mol)

C[CH:1]([Br:2])[NH2:3].C[S+](C)[CH2-:4]>>C[CH:1]=[NH:3].C[S+](C)[CH3:4].[Br-:2]
broken C1-Br2, N3-H5; formed H5-C4
barrier 2 kcal/mol, ΔE = -31 kcal/mol

C[CH:1](N)[Br:2].C[S+](C)[CH2-:3]>>C[S+](C)[CH2:3][CH:1](C)N.[Br-:2]
broken C1-Br2; formed C1-C3
barrier 14 kcal/mol, ΔE = -41 kcal/mol

C[CH:1](N)[Br:2].C[S+](C)[CH2-:3]>>C[C:1]N.C[S+](C)[CH3:3].[Br-:2]
broken C1-Br2, C1-H4; formed H4-C3
barrier 23 kcal/mol, ΔE = -5 kcal/mol